Lowest calculated barriers found (gas phase, no zero-point energy; products apart; closed-shell steps only; from a machine-learned potential)

reactant: CCC(CCF)(OC)OC
product: C=CC(CC)(OC)OC.F
reaction energy: 11 ± 1 kcal/mol
barrier: 63 ± 1 kcal/mol

reactant: CCC(CCF)(OC)OC
product: C/C=C(/CCF)OC.CO
reaction energy: 21 ± 1 kcal/mol
barrier: 64 ± 1 kcal/mol

reactant: CCC(CCF)(OC)OC
product: CC/C(=C\CF)OC.CO
reaction energy: 17 ± 1 kcal/mol
barrier: 69 ± 1 kcal/mol

reactant: CCC(CCF)(OC)OC
product: C=O.CCC(CCF)OC
reaction energy: 15 ± 1 kcal/mol
barrier: 80 ± 1 kcal/mol

reactant: CCC(CCF)(OC)OC
product: C.C=O.CCC(=O)CCF
reaction energy: 9 ± 1 kcal/mol
barrier: 89 ± 1 kcal/mol

reactant: CCC(CCF)(OC)OC
product: CC=C(OC)OC.CCF
reaction energy: 20 ± 1 kcal/mol
barrier: 91 ± 1 kcal/mol

reactant: CCC(CCF)(OC)OC
product: COC1(OC)CCC1C.F
reaction energy: 11 ± 1 kcal/mol
barrier: 93 ± 1 kcal/mol

reactant: CCC(CCF)(OC)OC
product: CC.COC(=CCF)OC
reaction energy: 20 ± 1 kcal/mol
barrier: 109 ± 1 kcal/mol

reactant: CCC(CCF)(OC)OC
product: CCCC(O)(CCF)OC
reaction energy: -14 ± 1 kcal/mol
barrier: 110 ± 2 kcal/mol

reactant: COC(CO)(CC(F)(F)F)OC
product: CO.CO/C(=C/C(F)(F)F)CO
reaction energy: 24 ± 1 kcal/mol
barrier: 67 ± 1 kcal/mol

reactant: COC(CO)(CC(F)(F)F)OC
product: CO.CO/C(=C/O)CC(F)(F)F
reaction energy: 20 ± 1 kcal/mol
barrier: 69 ± 1 kcal/mol

reactant: COC(CO)(CC(F)(F)F)OC
product: COC(C=C(F)F)(CO)OC.F
reaction energy: 36 ± 1 kcal/mol
barrier: 74 ± 1 kcal/mol

reactant: COC(CO)(CC(F)(F)F)OC
product: C.C=O.O=C(CO)CC(F)(F)F
reaction energy: 12 ± 1 kcal/mol
barrier: 91 ± 1 kcal/mol

reactant: COC(CO)(CC(F)(F)F)OC
product: COC(CO)(OC)C(F)(F)CF
reaction energy: 19 ± 1 kcal/mol
barrier: 113 ± 1 kcal/mol